[4+2] cycloaddition, calculated (gas phase, no zero-point energy; relative to separate molecules)

(barrier, reaction energy; eV)
C=Nc1cnoc1.NC1N=CS1>>N[C@H]1S[C@H]2CN=C3C=NO[C@H]3N12  1.30 ± 0.04  -0.66 ± 0.04
CC1C=C(Cl)N1.SC1=CCC=N1>>C[C@H]1N[C@@]2(Cl)[C@@H]1[C@@H]1C[C@H]2N=C1S  0.86 ± 0.04  -1.80 ± 0.04
C=CC1=C(S)C1.S=C1C/C1=C\Br>>S=C1C[C@]12CC=C1C[C@@]1(S)[C@H]2Br  0.80 ± 0.04  -2.37 ± 0.04
C#CC=N.C=C(CO)CP>>OCC1(CP)CC=C=CN1  1.39 ± 0.03  -0.62 ± 0.03
C=C=O.CC1N=CN=N1>>CC1N2CC(=O)N1C=N2  1.65 ± 0.03  -0.37 ± 0.03
C=C1CC=CP1.N=C1C=CN1>>C=C1C[C@H]2NC3=C[C@H](N3)[C@H]2P1  1.70 ± 0.04  +0.72 ± 0.03
C=C=C(P)C=C.ClN=C1CC1>>C=C1C(P)=CCC2(CC2)N1Cl  0.70 ± 0.03  -2.59 ± 0.03
N=N/C(Br)=C\O.S=C1N=C(Br)[C]N1>>O[C@H]1S[C@]2(N=C(Br)[C]N2)NN=C1Br  0.27 ± 0.04  -1.32 ± 0.04
OCC1=COC1.c1ccccc1>>OC[C@]12CO[C@H]1[C@@H]1C=C[C@H]2C=C1  1.43 ± 0.02  -0.31 ± 0.02
C/C=C(/N)N=S.O=NC1(Br)C=N1>>C[C@H]1C(N)=NS[C@@H]2N1[C@]2(Br)N=O  0.37 ± 0.09  -2.70 ± 0.09
C#CC=N.C=C(CO)CP>>OCC1(CP)C=C=CNC1  1.50 ± 0.03  -0.51 ± 0.03
CC1C=C(Cl)N1.SC1=CCC=N1>>C[C@H]1N[C@]2(Cl)[C@H]1[C@H]1C[C@@H]2C(S)=N1  0.77 ± 0.04  -1.69 ± 0.04